Easiest reactions found, calculated (gas phase, no zero-point energy; products apart, ions in contact; closed-shell steps only)

Reactions of OCCC1=CCCC1CCl

| product | reaction energy (kJ/mol) | barrier (kJ/mol) | kind |
|---|---|---|---|
| C=C1CCCC1CCl.C=O | 94 ± 3 | 192 ± 3 | loss of formaldehyde |
| C=C1CCC=C1CCO.Cl | 64 ± 3 | 246 ± 3 | loss of hydrogen chloride |
| C=CC1=CCCC1CCl.O | 36 ± 3 | 290 ± 3 | loss of water |
| ClC[C@@H]1CC[C@H]2OCC[C@H]12 | 19 ± 3 | 330 ± 3 |  |
| ClC[C@@H]1CC[C@@H]2OCC[C@@H]12 | 12 ± 3 | 336 ± 3 |  |
| C=O.CC1=CCCC1CCl | 80 ± 3 | 385 ± 3 | loss of formaldehyde |

Reactions of CC(=O)/C=[O+]/[O-]

| product | reaction energy (kJ/mol) | barrier (kJ/mol) | kind |
|---|---|---|---|
| CC(=O)C1OO1 | -98 ± 1 | 90 ± 8 | ring closure (ring of 3) |

Reactions of COC1C=CCC1

| product | reaction energy (kJ/mol) | barrier (kJ/mol) | kind |
|---|---|---|---|
| C1=CCCC1.C=O | 45 ± 1 | 204 ± 1 | loss of formaldehyde |
| C1=CCC=C1.CO | 51 ± 1 | 259 ± 1 | loss of methanol |
| CO[C@@H]1[C@@H]2CC[C@@H]21 | 123 ± 1 | 312 ± 8 |  |

Reactions of CC(Cl)(N=O)N=O

| product | reaction energy (kJ/mol) | barrier (kJ/mol) | kind |
|---|---|---|---|
| C/C(Cl)=N\ON=O | -63 ± 2 | 53 ± 2 | [1,3] shift of a group |
| CN([O-])C(Cl)=[N+]=O | -34 ± 2 | 251 ± 9 | [1,2] shift of a group |

Reactions of CC1=[O+]C(O)CC1

| product | reaction energy (kJ/mol) | barrier (kJ/mol) | kind |
|---|---|---|---|
| CC(=[OH+])CCC=O | 23 ± 1 | 88 ± 1 |  |
| CC1=CCC=[O+]1.O | 79 ± 1 | 178 ± 1 | loss of water |
| CC1=CCC(O)[OH+]1 | 104 ± 1 | 310 ± 1 |  |
| CC1=[O+]C=CC1.O | 58 ± 1 | 340 ± 1 | loss of water |
| CC/C(C)=[O+]\C=O | 91 ± 1 | 371 ± 1 |  |
| CC/C(C)=[O+]\[C]O | 247 ± 1 | 374 ± 1 |  |

Reactions of C1=C(C2CC2)CCC1

| product | reaction energy (kJ/mol) | barrier (kJ/mol) | kind |
|---|---|---|---|
| C=CCC1=CCCC1 | -22 ± 1 | 260 ± 8 |  |

Reactions of C1=C[C@@H]([C@H]2CO2)CC1

| product | reaction energy (kJ/mol) | barrier (kJ/mol) | kind |
|---|---|---|---|
| O=CCC1C=CCC1 | -92 ± 1 | 251 ± 8 |  |
| OC/C=C1/C=CCC1 | -65 ± 1 | 256 ± 1 |  |
| CC(=O)C1C=CCC1 | -120 ± 1 | 259 ± 9 |  |

Reactions of N[C@@H]1N=C[C@H]2C[C@@H]12

| product | reaction energy (kJ/mol) | barrier (kJ/mol) | kind |
|---|---|---|---|
| C=C/C=C\N=C\N | -6 ± 2 | 219 ± 9 |  |
| NC1=NC=CCC1 | -85 ± 2 | 231 ± 2 |  |
| N=C[C@@H]1C[C@@H]1C=N | 50 ± 2 | 252 ± 2 |  |
| NC1=CCC=CN1 | -50 ± 2 | 258 ± 2 |  |
| N[C@@H]1N[C][C@H]2C[C@@H]12 | 133 ± 2 | 327 ± 2 | [1,2] hydrogen shift |
| NC1C=CC=CN1 | -40 ± 2 | 357 ± 2 |  |

Reactions of CS(=O)(=O)C1CCC=C1C(F)(F)F

| product | reaction energy (kJ/mol) | barrier (kJ/mol) | kind |
|---|---|---|---|
| CS(=O)(O)=C1CCC=C1C(F)(F)F | 186 ± 4 | 255 ± 4 | [1,3] hydrogen shift |
| C=S(=O)(O)C1CCC=C1C(F)(F)F | 185 ± 4 | 265 ± 4 | [1,3] hydrogen shift |
| CS1(=O)=CC(C(F)(F)F)=CCCO1 | 196 ± 4 | 356 ± 4 | [1,3] shift of a group |

Reactions of C/C(=C(/[O-])CC#N)C(F)(F)F

| product | reaction energy (kJ/mol) | barrier (kJ/mol) | kind |
|---|---|---|---|
| C=C([O-])C(C)(C#N)C(F)(F)F | 29 ± 3 | 198 ± 3 | [1,3] shift of a group |
| C/C(CC#N)=C(/[O-])C(F)(F)F | 8 ± 3 | 398 ± 3 |  |

Reactions of CS(=O)(=O)C1=CCCC1c1cccs1

| product | reaction energy (kJ/mol) | barrier (kJ/mol) | kind |
|---|---|---|---|
| C=S1(=O)OC2(CC=CS2)C2CCC=C21 | 268 ± 4 | 352 ± 4 |  |
| C.O=S(=O)=C1C=CCC1c1cccs1 | 148 ± 4 | 405 ± 4 | loss of methane |

Reactions of OC1CCC=C1CCl

| product | reaction energy (kJ/mol) | barrier (kJ/mol) | kind |
|---|---|---|---|
| C=C1C=CCC1O.Cl | 69 ± 2 | 255 ± 2 | loss of hydrogen chloride |
| ClCC1=CCC=C1.O | 40 ± 2 | 260 ± 2 | loss of water |
| O[C@@]12CC[C@@H]1[C@@H]2CCl | 131 ± 2 | 338 ± 9 |  |
| CC/C=C(\C=O)CCl | 28 ± 2 | 362 ± 2 |  |
| O=CCC/C=C/CCl | 38 ± 2 | 369 ± 2 |  |